Isomers by computed energy, kJ/mol (gas phase, electronic energies; best shapes found; ±3 kJ/mol)

isomer,energy
CC1CCN=C(CO)C1,0
CC1(C)CCN=C1CO,4
C=C1CC(C)(O)CCN1,12
C=C1CCNC(CO)C1,43
CC1(C)CCNC12CO2,85
C[C@]12CCN[C@@]1(CO)C2,86
C[C@]12CC[NH2+][C@@]1([CH-]O)C2,398

isomer,energy
C[C@H]1CNC[C@@H](O)O1,0
C[C@H]1CO[C@H](N)CO1,12
C[C@H]1CO[C@H](CN)O1,25
C=C(C)OC(O)CN,29
C/C=C/OC(O)CN,55
CC(O)CO/C=C/N,79
CC(CO)O/C=C/N,86